Calculated reaction energies (electronic energies, gas phase; reactants and products apart; ±0.6 kcal/mol)

{"reactant": "CCN1C(C)=CCC1Br", "reactions_kcal_mol": [{"product": "CCN1C=CCC1(C)Br", "reaction_energy": 2}, {"product": "C=C.CC1=NC(Br)CC1", "reaction_energy": 20, "type": "loss of ethylene"}, {"product": "CC1=CCC=N1.CCBr", "reaction_energy": 16}]}
{"reactant": "COCC(O)S.NC1C=C1Br", "reactions_kcal_mol": [{"product": "COC[C@@H](S)O[C@@H]1C=C1Br.N", "reaction_energy": 0}]}
{"reactant": "CN/C=C(/NN)C(=O)F", "reactions_kcal_mol": [{"product": "C/N=C/C(NN)=C(\\O)F", "reaction_energy": 16, "type": "[1,5] hydrogen shift"}, {"product": "C/N=C/C(=C=O)NN.F", "reaction_energy": 35, "type": "loss of hydrogen fluoride"}, {"product": "CNC/C(=N/N)C(=O)F", "reaction_energy": 0, "type": "[1,3] hydrogen shift"}]}
{"reactant": "C#CCC=O.CC1CP1", "reactions_kcal_mol": [{"product": "CC1CP1/C=C/CC=O", "reaction_energy": -41, "type": "addition"}, {"product": "C=C(CC=O)P1CC1C", "reaction_energy": -40, "type": "addition"}]}
{"reactant": "CCOC(=S)C=C=C(C)N", "reactions_kcal_mol": [{"product": "CCOC1=C/C(=C(\\C)N)S1", "reaction_energy": 0, "type": "ring closure (ring of 4)"}, {"product": "C=C(N)/C=C\\C(=S)OCC", "reaction_energy": -10, "type": "[1,3] hydrogen shift"}, {"product": "CCOC1=C(/C=C(\\C)N)S1", "reaction_energy": 27}, {"product": "C=C([NH3+])/[C-]=C\\C(=S)OCC", "reaction_energy": 50, "type": "[1,3] hydrogen shift"}, {"product": "CC(N)=C=CC=S.CC=O", "reaction_energy": 20, "type": "loss of acetaldehyde"}]}
{"reactant": "C=C(N)C(Cl)CCl", "reactions_kcal_mol": [{"product": "C=C(N)/C=C/Cl.Cl", "reaction_energy": 16, "type": "loss of hydrogen chloride"}, {"product": "N[C@@]1(Cl)C[C@@H]1CCl", "reaction_energy": 9}, {"product": "CC(=N)C(Cl)CCl", "reaction_energy": -3, "type": "[1,3] hydrogen shift"}, {"product": "C=C(N)C(=C)Cl.Cl", "reaction_energy": 17, "type": "loss of hydrogen chloride"}, {"product": "ClC[C@@H](Cl)[C@@H]1CN1", "reaction_energy": 16}, {"product": "C=C=N.ClCCCl", "reaction_energy": 30}]}